Computed reactions and their energies (electronic energies, gas phase; reactants and products apart; closed-shell steps only; from a machine-learned potential)

product, reaction energy (kcal/mol)

CCCC=C=S.OC1=C([SiH3])C1
CCC[C@@H](C=S)[C@]1([SiH3])CC1=O	-40.1 ± 0.8  (addition)
CCCC(C=S)OC1=C([SiH3])C1	-15.0 ± 0.8  (addition)
C[C@@H]1C[C@]1(C)[C@](C)(O)C#N
C=C(C#N)[C@@]1(C)C[C@H]1C.O	8.9 ± 0.7  (loss of water)
C[C@@H]1C[C@]1(C)[C@]1(C)OC1=N	20.7 ± 0.7
CC(O)=C=N.CC1=CC1C	76.8 ± 0.7
[BH3-][N+]#CC(N)=O
NC(=O)C1=[NH+][BH2-]1	1.6 ± 0.4
NC1=C=[NH+][BH2-]O1	-14.1 ± 0.4
[BH3-][N+]#CC(=N)O	11.8 ± 0.4  ([1,3] hydrogen shift)
N=C=O.[BH3-][N+]#C	12.4 ± 0.4  (loss of isocyanic acid)
C=C[C@@H]1O[C@@H]1C
C=CO/C=C\C	-3.9 ± 0.3
CC1C=CCO1	-19.0 ± 0.2  ([1,3] shift of a group)
C=CCC(C)=O	-24.3 ± 0.2
C=C[CH-]/[O+]=C/C	37.9 ± 0.3  (ring opening)
C=CC(O)C=C	-6.5 ± 0.2
C=CC(=O)CC	-25.6 ± 0.2
C=C=CC(C)O	1.2 ± 0.2
CCC1(N)C=C1.OC1=NSCN1
CC[C@@]1(N)C[C@H]1N1SCNC1=O	-56.1 ± 0.8  (addition)
CC[C@@]1(N)C[C@@H]1N1SCN=C1O	-42.1 ± 0.8  (addition)
CC[C@@]1(N)C[C@@H]1N1CSN=C1O	-45.7 ± 0.8  (addition)
CC(=O)N[C@@H]1O[C@@H]1C1CCC1
CC(=O)/N=C/C(O)C1CCC1	-7.0 ± 0.8
CC(=O)NC(O)C=C1CCC1	-11.7 ± 0.8
CC(=O)NC(=O)CC1CCC1	-35.3 ± 0.8
C=C.C=C[C@H]1O[C@H]1NC(C)=O	22.5 ± 0.8  (retro-[2+2] cycloaddition)
CS.N#CC1CO1
CSC(=N)C1CO1	-15.8 ± 0.5  (addition)
CSC(C#N)CO	-37.4 ± 0.5
CSN[C]C1CO1	33.9 ± 0.5  (addition)
FB(F)F.FCC1CO1
C=C1CO1.F.FB(F)F	17.8 ± 0.6  (loss of hydrogen fluoride)
FC/C=[O+]/C[B-](F)(F)F	23.1 ± 0.6